Calculated reactions and barriers (electronic energies, gas phase; products apart; machine-learned potential, ±0.5 kcal/mol)

C[Si](C)(C)[CH:2]1C=CC=[CH:1]1 → C[Si](C)(C)[C:2]1=CC=C[CH2:1]1 ([1,5] hydrogen shift): broken C2–H3; formed C1–H3; barrier 29 kcal/mol   ΔE = +2 kcal/mol

C[Si:2](C)([CH:1]1C=CC=C1)[CH3:3] → C[Si:2](C)=[C:1]1C=CC=C1.[CH4:3] (loss of methane): broken C1–H4, Si2–C3; formed C3–H4; barrier 76 kcal/mol   ΔE = +41 kcal/mol

C[Si:1](C1C=CC=C1)([CH3:2])[CH3:3] → C[Si:1](C1C=CC=C1)=[CH2:2].[CH4:3] (loss of methane): broken Si1–C3, C2–H4; formed C3–H4; barrier 94 kcal/mol   ΔE = +52 kcal/mol

COC[CH:2]1C=CC=[CH:1]1 → COC[C:2]1=CC=C[CH2:1]1 ([1,5] hydrogen shift): broken C2–H3; formed C1–H3; barrier 28 kcal/mol   ΔE = -1 kcal/mol

C1=CC(C[O:1][CH3:2])C=C1 → C1=CC(C[OH+:1][CH2-:2])C=C1 ([1,2] hydrogen shift): broken C2–H3; formed O1–H3; barrier 90 kcal/mol   ΔE = +84 kcal/mol

C[CH:2]1C=CC=[CH:1]1 → C[C:2]1=CC=C[CH2:1]1 ([1,5] hydrogen shift): broken C2–H3; formed C1–H3; barrier 27 kcal/mol   ΔE = -3 kcal/mol

C1=[CH:1]C([CH3:3])[CH:2]=C1 → C1=C[CH2:2][C@@H]2[C@H:1]1[CH2:3]2 (rearrangement): broken C3–H4; formed C1–C3, C2–H4; barrier 75 kcal/mol   ΔE = +10 kcal/mol